Computed reactions, easiest found (gas phase, no zero-point energy; relative to separate molecules; ±3 kJ/mol)

C1=CCOCN=1.C=CNP

| product | barrier (kJ/mol) | reaction energy (kJ/mol) |
|---|---|---|
| P/N=C/CC1=NCOCC1 | 11 | -274 |
| PN[C@H]1C[C@@H]2COCN=C21 | 41 | -223 |
| PNCCN1C#CCOC1 | 277 | +44 |